Substituent effects on [R]C1CCOC1=O, computed (gas phase, no zero-point energy; closed-shell steps only; lowest routes found)

R = trimethylsilyl: C[Si](C)(C)C1CCOC1=O → C[Si](C)(C)C(=C=O)CCO

barrier, reaction energy (kJ/mol)
- silyl  321 ± 2  102 ± 2
- trimethylsilyl  324 ± 3  108 ± 3
- mercapto  334 ± 2  129 ± 2
- carbamoyl  335 ± 3  126 ± 3
- methylthio  335 ± 2  132 ± 2
- allyl  340 ± 2  142 ± 2
- oxiranyl  342 ± 2  127 ± 2
- propargyl  343 ± 2  147 ± 2
- methylsulfonyl  345 ± 3  126 ± 3
- 2-oxopropyl  346 ± 2  145 ± 2
- dihydroxyboryl  347 ± 3  120 ± 3
- hydroxymethyl  348 ± 1  139 ± 1
- acetoxy  353 ± 2  168 ± 2
- hydroxy  354 ± 1  165 ± 1